Isomers by computed energy, eV (electronic energies, gas phase; best shapes found; machine-learned potential, ±0.03 eV)

C=C(C(C)=N)/C(O)=C/S  0.00
CC(=N)C1=C(O)C(S)C1  0.31
C=C1C(C)=NC1(O)CS  0.48

---

CC1(C)[C@@H](O)B[C@@]2(C(=O)S)CN12  0.00
CC(C)=C(O)[BH2-][N+]1=C(C(=O)S)C1  1.34
CC(C)=C(O)[BH2-]C12CN1OC2=[SH+]  3.93